Computed reactions, easiest found (gas phase, no zero-point energy; relative to the pair in contact; products in contact; from a machine-learned potential, ±0.6 kcal/mol)

Reactant: C=CS(C)(=O)=O.[Br-]
Product: C=CS(=O)[O-].CBr
Barrier: 41 kcal/mol
Reaction energy: 29 kcal/mol

Reactant: C=CS(C)(=O)=O.[Br-]
Product: C=CBr.CS(=O)[O-]
Barrier: 58 kcal/mol
Reaction energy: 31 kcal/mol

---

Reactant: C=CNC(C)=O.[Cl-]
Product: C=C/N=C(\C)O.[Cl-]
Barrier: 30 kcal/mol
Reaction energy: 12 kcal/mol

Reactant: C=CNC(C)=O.[Cl-]
Product: C=C/N=C(/C)[O-].Cl
Barrier: 32 kcal/mol
Reaction energy: 30 kcal/mol

Reactant: C=CNC(C)=O.[Cl-]
Product: C=CCl.CC(=N)[O-]
Barrier: 67 kcal/mol
Reaction energy: 43 kcal/mol

---

Reactant: C=COC(F)(F)F.[CH2-]C#N
Product: C=[C-]OC(F)(F)F.CC#N
Barrier: 11 kcal/mol
Reaction energy: 2 kcal/mol

Reactant: C=COC(F)(F)F.[CH2-]C#N
Product: N#CCC[CH-]OC(F)(F)F
Barrier: 13 kcal/mol
Reaction energy: -5 kcal/mol

Reactant: C=COC(F)(F)F.[CH2-]C#N
Product: C=CCC#N.[O-]C(F)(F)F
Barrier: 27 kcal/mol
Reaction energy: -57 kcal/mol

Reactant: C=COC(F)(F)F.[CH2-]C#N
Product: C=C=NC=C.[O-]C(F)(F)F
Barrier: 30 kcal/mol
Reaction energy: -20 kcal/mol

Reactant: C=COC(F)(F)F.[CH2-]C#N
Product: C=COC(F)(F)CC#N.[F-]
Barrier: 46 kcal/mol
Reaction energy: -27 kcal/mol

Reactant: C=COC(F)(F)F.[CH2-]C#N
Product: C#C/N=C\C.[O-]C(F)(F)F
Barrier: 48 kcal/mol
Reaction energy: -17 kcal/mol

Reactant: C=COC(F)(F)F.[CH2-]C#N
Product: C#C[N-]CCOC(F)(F)F
Barrier: 52 kcal/mol
Reaction energy: 13 kcal/mol

---

Reactant: C=CF.C[O-]
Product: C=[C-]F.CO
Barrier: 4 kcal/mol
Reaction energy: 3 kcal/mol

Reactant: C=CF.C[O-]
Product: CO.[CH-]=CF
Barrier: 6 kcal/mol
Reaction energy: 5 kcal/mol

Reactant: C=CF.C[O-]
Product: C=COC.[F-]
Barrier: 33 kcal/mol
Reaction energy: -26 kcal/mol

---

Reactant: C=CCC(C)=O.[C-]#N
Product: C=CCC(C)([O-])C#N
Barrier: 11 kcal/mol
Reaction energy: 6 kcal/mol

Reactant: C=CCC(C)=O.[C-]#N
Product: C#N.C=C/C=C(/C)[O-]
Barrier: 12 kcal/mol
Reaction energy: -3 kcal/mol

Reactant: C=CCC(C)=O.[C-]#N
Product: C#N.C=CCC(=C)[O-]
Barrier: 20 kcal/mol
Reaction energy: 6 kcal/mol

Reactant: C=CCC(C)=O.[C-]#N
Product: CC(=O)C[CH-]CC#N
Barrier: 30 kcal/mol
Reaction energy: 24 kcal/mol

Reactant: C=CCC(C)=O.[C-]#N
Product: [CH2-]C(C#N)CC(C)=O
Barrier: 31 kcal/mol
Reaction energy: 25 kcal/mol